Calculated reactions (gas phase, electronic energies; machine-learned potential, ±2 kJ/mol)

reactant: C[C@H]1C[C@@H](Br)P1O
product: Br.CC1C=CP1O
barrier: 192 kJ/mol

reactant: C[C@H]1C[C@@H](Br)P1O
product: C[C@H]1C[C@H]1P(O)Br
barrier: 206 kJ/mol

reactant: C[C@H]1C[C@@H](Br)P1O
product: C=CCC(Br)PO
barrier: 219 kJ/mol

reactant: C[C@H]1C[C@@H](Br)P1O
product: C=CC.O/P=C\Br
barrier: 249 kJ/mol

reactant: C[C@H]1C[C@@H](Br)P1O
product: C[C@H]1[C@@H](Br)CP1O
barrier: 261 kJ/mol

reactant: C[C@H]1C[C@@H](Br)P1O
product: CCCC1[Br+]P1[O-]
barrier: 264 kJ/mol

reactant: C[C@H]1C[C@@H](Br)P1O
product: CC(CCBr)P=O
barrier: 272 kJ/mol

reactant: C[C@H]1C[C@@H](Br)P1O
product: C[C@H]1[C@@H](CBr)P1O
barrier: 286 kJ/mol